Easiest computed reactions found for COCCl, by partner (electronic energies, gas phase; relative to separate molecules; products apart, ions in contact; closed-shell steps only; machine-learned potential, ±2 kJ/mol)

| partner | products | barrier (kJ/mol) | reaction energy (kJ/mol) |
|---|---|---|---|
| vinyl alcohol | C=COC.OCCl | 316 | 1 |
| methyl vinyl ether | C=C[O+](C)COC.[Cl-] | 183 | 149 |
| 2-methoxybutadiene | COCC/C=C(/CCl)OC | 171 | -68 |
| formic acid | COCOC=O.Cl | 111 | 10 |
| phosphaethene | COCCPCl | 168 | -175 |
| hydroxyborane | COC.OBCl | 135 | -141 |
| hydrogen cyanide | COC/N=C\Cl | 178 | -28 |
| hydrazoic acid | COC[Cl+][NH-].N#N | 180 | 95 |
| dimethylborane | CB(C)Cl.COC | 119 | -148 |
| diazomethane | C=NNC(Cl)OC | 221 | -88 |